Isomers, calculated energies in kcal/mol (gas phase, electronic energies; best shapes found; machine-learned potential, ±0.8 kcal/mol)

CN/C(O)=C(\F)C(N)(O)CBr  0.0
C[NH2+]/C([O-])=C(\F)C(N)(O)CBr  16.7
C[N-]/C(O)=C(\F)C([NH3+])(O)CBr  38.3